Computed barriers and reaction energies (gas phase, electronic energies; reactants and products apart; machine-learned potential)

reactant: C[C:3]1([O:2][CH3:1])CCC1=[S:4]
product: C[C:3]1=C([SH:4])CC1.[CH2:1]=[O:2]
bonds: broken C1-H5, O2-C3; formed S4-H5
reaction energy: 16 ± 1 kcal/mol
barrier: 45 ± 1 kcal/mol

reactant: CO[C:1]1(C)[CH2:2][CH2:3][C:4]1=S
product: CO[C:1]1(C)[CH2:2][C:4](=S)[CH2:3]1
bonds: broken C1-C4, C2-C3; formed C1-C3, C2-C4
reaction energy: -1 ± 1 kcal/mol
barrier: 48 ± 1 kcal/mol

reactant: COC1(C)C[CH2:1]C1=[S:2]
product: COC1(C)C[CH:1]=C1[SH:2]
bonds: broken C1-H3; formed S2-H3
reaction energy: 4 ± 1 kcal/mol
barrier: 57 ± 1 kcal/mol

reactant: C[O:1][C:2]1(C)C(=S)C[CH2:3]1
product: C[C:2]1=[CH:3]CC1=S.C[OH:1]
bonds: broken O1-C2, C3-H4; formed O1-H4
reaction energy: 16 ± 1 kcal/mol
barrier: 71 ± 1 kcal/mol

reactant: C1CC(=[S:3])C1=[O:2].F[C@H]1C[C@@H]1[SiH3:1]
product: F[C@H]1C[C@@H]1[SiH2:1][O:2]C1=C([SH:3])CC1
bonds: broken Si1-H4; formed Si1-O2, H4-S3
reaction energy: -44 ± 1 kcal/mol
barrier: 23 ± 1 kcal/mol

reactant: F[C@H]1C[C@@H]1[SiH3:1].S=C1CC[C:3]1=[O:2]
product: F[C@H]1C[C@@H]1[SiH2:1][O:2][C@@H:3]1CCC1=S
bonds: broken Si1-H4; formed Si1-O2, H4-C3
reaction energy: -44 ± 1 kcal/mol
barrier: 32 ± 1 kcal/mol

reactant: F[C@H]1C[C@@H]1[SiH3:1].O=[C:2]1CC[C:3]1=S
product: O=[C:2](CC[CH:3]=S)[SiH2:1][C@H]1C[C@@H]1F
bonds: broken Si1-H4, C2-C3; formed Si1-C2, H4-C3
reaction energy: -26 ± 1 kcal/mol
barrier: 47 ± 2 kcal/mol

reactant: O/C=C/NC=[CH2:1].O=C1C[C:2]2=C1OO2
product: [O-]C1=C2OO[C:2]2([CH2:1]/C=[NH+]\C=C\O)C1
bonds: formed C1-C2
reaction energy: -13 ± 2 kcal/mol
barrier: -1 ± 1 kcal/mol

reactant: N[CH:1]1C=C(C=S)N=C=[CH:2]1
product: N/[CH:1]=C\C(C=S)=N/C#[CH:2]
bonds: broken C1-C2
reaction energy: -10 ± 1 kcal/mol
barrier: 22 ± 1 kcal/mol

reactant: N[CH:1]1C=C=NC(C=S)=[CH:2]1
product: N[C:1]1=CC#[N+]/C(=C\[S-])[CH2:2]1
bonds: broken C1-H3; formed C2-H3
reaction energy: -1 ± 2 kcal/mol
barrier: 43 ± 2 kcal/mol

reactant: N[CH:1]1C=C(C=S)N=C=[CH:2]1
product: N[C:1]1=C/C(=C/[S-])[N+]#C[CH2:2]1
bonds: broken C1-H3; formed C2-H3
reaction energy: -4 ± 2 kcal/mol
barrier: 52 ± 2 kcal/mol

reactant: NC1[CH:1]=C=NC(C=S)=[CH:2]1
product: NC1[C:1]#CN=C(C=S)[CH2:2]1
bonds: broken C1-H3; formed C2-H3
reaction energy: 24 ± 1 kcal/mol
barrier: 59 ± 1 kcal/mol